Calculated barriers (electronic energies, gas phase; relative to separate molecules; closed-shell steps only)

reaction, barrier (kcal/mol)
C=CC(C)(O)C(=O)OCCC >> C=CC.C=CC(C)(O)C(=O)O  55.2 ± 0.4
C=CC(C)(O)C(=O)OCCC >> C=C[C@]1(C)O[C@@]1(O)OCCC  56.2 ± 0.4
C=CC(C)(O)C(=O)OCCC >> C=CC(C)=O.CCCO.[C-]#[O+]  60.5 ± 0.5
C=CC(C)(O)C(=O)OCCC >> C=CC(=C)C(=O)OCCC.O  73.8 ± 0.5
C=CC(C)(O)C(=O)OCCC >> CCCOC(=O)C(C)C(C)=O  75.3 ± 0.5
C=CC(C)(O)C(=O)OCCC >> C=C=C(C)C(=O)OCCC.O  77.8 ± 0.4
C=CC(C)(O)C(=O)OCCC >> C=CC(C)(O)C(=O)CCCO  94.8 ± 0.5
C#CNSCS.C=CCP(C)O >> C=C=NSCS.C=CC.CP=O  49.1 ± 0.8
C#CNSCS.C=CCP(C)O >> C=C=NSCS.C=CCP(C)O  63.1 ± 0.9
C[C@H]1SC(S)=CS[C@H]1Br >> CC1[SH+]C([S-])=CSC1Br  46.3 ± 0.6
C[C@H]1SC(S)=CS[C@H]1Br >> C/C(=C/Br)SC(S)C=S  82.3 ± 0.6
C[SiH2][C@]1(O)C[C@H]1O >> C[SiH2]C(=O)C(C)O  54.5 ± 0.5
CC(CN)SCN >> CC(=S)CN.CN  59.6 ± 0.5
CC(CN)SCN >> C=N.CC(S)CN  70.4 ± 2.1
CC(CN)SCN >> C=CCN.NCS  71.1 ± 0.5
CC(CN)SCN >> C=N.C[CH-][SH+]CN  78.6 ± 0.5
CC(CN)SCN >> C=N.CCSCN  100.0 ± 0.5
OCC1NCO1 >> C=N.O=CCO  37.6 ± 0.4
OCC1NCO1 >> C=O.N=CCO  39.5 ± 0.4
C[SiH2][C@H]1C(C)=N[C@H]1C >> C/C=N/C(C)=C\[SiH2]C  30.5 ± 0.6
C[SiH2][C@H]1C(C)=N[C@H]1C >> C=[SiH2].CC1=CC(C)N1  61.3 ± 0.6
C[SiH2][C@H]1C(C)=N[C@H]1C >> C/C=C\[SiH2]C.CC#N  68.2 ± 0.6
C[C@H]1NC[C@@H]2CC[C@@H]21 >> C.C1=NC[C@@H]2CC[C@H]12  82.9 ± 2.1
C[C@H]1NC[C@@H]2CC[C@@H]21 >> C=NC(C)C1CCC1  106.1 ± 0.6
C[C@H]1NC[C@@H]2CC[C@@H]21 >> C/C=N\CC1CCC1  106.7 ± 0.6
CC#CN=C=O.O=C1C=NP1 >> C/C=C(\N=C=O)P1N=CC1=O  29.8 ± 0.8
CC1C=CC(=O)N1C >> CC1=[N+](C)C([O-])=CC1  45.7 ± 0.6
CC1C=CC(=O)N1C >> CC1C=C([O-])[N+](C)=C1  57.0 ± 0.6
CC1C=CC(=O)N1C >> CC1=CC=C([O-])[NH+]1C  67.8 ± 0.6
CC1C=CC(=O)N1C >> CC1C=C=C(O)N1C  77.0 ± 0.6
CC1C=CC(=O)N1C >> Cc1ccc(O)n1C  104.5 ± 0.6
CC1C=CC(=O)N1C >> C.CC1=NC(=O)C=C1  119.8 ± 2.1
SC1CN=CO1.[BH2-]1CC1C1=[NH+]C1 >> BC[C@H](C1=NC1)[C@@H]1NC[C@@H](S)O1  22.6 ± 0.8
SC1CN=CO1.[BH2-]1CC1C1=[NH+]C1 >> BCC[C@]1([C@@H]2N=C[C@H](S)O2)CN1  38.2 ± 0.9
SC1CN=CO1.[BH2-]1CC1C1=[NH+]C1 >> BC[C@H]([C@@H]1CN1)[C@@H]1N=C[C@@H](S)O1  38.6 ± 0.8
CCS/C(F)=C/Cl >> C=C.FC(=S)CCl  45.2 ± 0.5
CCS/C(F)=C/Cl >> C=C.F/C(S)=C\Cl  72.1 ± 0.5
CCS/C(F)=C/Cl >> CCC(Cl)C(F)=S  73.6 ± 2.1
CCS/C(F)=C/Cl >> CCF.S=C=CCl  77.4 ± 0.5
CCS/C(F)=C/Cl >> CCS/C=C(\F)Cl  86.6 ± 0.5
CCS/C(F)=C/Cl >> FC1(CCl)CCS1  100.2 ± 0.5